Lowest calculated barriers found (gas phase, no zero-point energy; relative to separate molecules; closed-shell steps only; from a machine-learned potential, ±0.8 kcal/mol)

# CC/C=C(/C)Br.NOCCCO
→ CCC[C@@](C)(Br)[C@H](CO)CON: barrier 93.9 kcal/mol   ΔE = -20.4 kcal/mol  (addition)